Isomers, calculated energies in kcal/mol (electronic energies, gas phase; best shapes found)

O=C/C=C\CCCl < ClCC1C=CCO1 < OC/C=C/C=C/Cl < OCC=C=CCCl < ClC/C=C\C1CO1
0.0, 1.2 ± 0.5, 9.4 ± 0.5, 24.2 ± 0.5, 24.7 ± 0.5

---

CN[C@@]1([C@H](N)P)O[C@@H]1NC=O < CN[C@@]([O-])(/C=[NH+]/C=O)[C@H](N)P < CN[C@@]1([C@H](N)P)OO[C@H]2N[C@H]21
0.0, 59.4 ± 2.3, 70.1 ± 0.8

---

O=C1CCC(CCl)O1 < O=C(O)C/C=C/CCl < O[C@@H]1C=C[C@H](CCl)O1 < OC(O)=C/C=C/CCl < OC1(O)CC1/C=C\Cl < OC1(O)CC1/C=C/Cl
0.0, 9.0 ± 0.6, 25.1 ± 0.6, 28.9 ± 0.6, 44.0 ± 0.6, 44.7 ± 0.6

---

C/N=C(\C)C(C)(C)C=N < C/N=C(\C)C(C)CC=N < CN/C(C)=C(/C)CC=N < C/N=C(\C)[C@@]1(C)C[C@H]1N
0.0, 0.9 ± 0.6, 4.3 ± 0.6, 11.3 ± 0.6

---

N=CCC(S)C(F)(Br)Br < CC(N)C(=S)C(F)(Br)Br < N[C@@H]1C[C@@]1(S)C(F)(Br)Br < [NH3+][C@@H]1[CH-][C@@]1(S)C(F)(Br)Br
0.0, 1.5 ± 0.6, 8.2 ± 0.6, 70.7 ± 0.7

---

CC1(C)C(O)=C(N)OC1Cl < CC1(C)[C@H](Cl)OC(=[NH2+])[C@@H]1[O-] < CC(C)(C(O)=C=N)C(O)Cl < CC(C)C(Cl)OC(N)=C=O
0.0, 18.7 ± 0.7, 19.9 ± 0.7, 20.8 ± 0.7

---

CC1(Cl)CC=C(Cl)S1 < C/C(=C/C(=S)Cl)CCl < CC(Cl)(Cl)CC=C=S < CC(Cl)(C=C=S)CCl < C[C@@]1(Cl)C[C@@H]1C(=S)Cl < C=C(Cl)C/C=C(/S)Cl < CC1(Cl)C/C1=C(/S)Cl
0.0, 12.8 ± 0.6, 17.1 ± 0.6, 17.5 ± 0.6, 19.5 ± 0.6, 19.7 ± 0.6, 35.2 ± 0.6

---

COB1C[C@@H](P)[C@@H](CN)O1 < COB(CCP)CNC=O < COB(CN)CC(P)C=O < COB(CN)CC1COP1 < COB(CN)C[C@@H]1P[C@@H]1O
0.0, 24.4 ± 0.7, 37.1 ± 0.7, 39.9 ± 0.7, 50.7 ± 0.7

---

CC/C(=N\O)C1=CC1 < CC/C(=N/O)C1=CC1 < CCC(N=O)C1=CC1 < CCC1N(O)C12C=C2
0.0, 0.7 ± 0.6, 20.8 ± 0.6, 32.9 ± 0.6

---

C=C1OCCC(F)C1=S < FC1CCOC2=C1SC2 < C=CC(F)C(=S)C(C)=O < C=C=C(S)C(F)CC=O < C=COC(=C)/C(S)=C\F
0.0, 0.2 ± 0.6, 0.8 ± 0.7, 17.5 ± 0.6, 22.4 ± 0.6